Computed barriers for different R in [R]CC(=O)Cl with silane (addition) (gas phase, electronic energies; relative to separate molecules; lowest routes found)

R = oxiranyl: O=C(Cl)CC1CO1.[SiH4] → [SiH3]O[C@@H](Cl)C[C@@H]1CO1

barrier, eV
CN(C)CC(=O)Cl.[SiH4] → CN(C)CC(Cl)O[SiH3]: 1.15 ± 0.02
O=C(Cl)C[N+](=O)[O-].[SiH4] → O=[N+]([O-])CC(Cl)O[SiH3]: 1.50 ± 0.02
C=C(C)CC(=O)Cl.[SiH4] → C=C(C)CC(Cl)O[SiH3]: 1.61 ± 0.02
O=C(Cl)COC(F)(F)F.[SiH4] → FC(F)(F)OCC(Cl)O[SiH3]: 1.62 ± 0.03
CC#CCC(=O)Cl.[SiH4] → CC#CCC(Cl)O[SiH3]: 1.62 ± 0.02
O=C(Cl)Cc1ccncc1.[SiH4] → [SiH3]OC(Cl)Cc1ccncc1: 1.68 ± 0.03
NCC(=O)Cl.[SiH4] → NCC(Cl)O[SiH3]: 1.68 ± 0.02
N#CCCC(=O)Cl.[SiH4] → N#CCCC(Cl)O[SiH3]: 1.69 ± 0.02
COc1ccc(CC(=O)Cl)cc1.[SiH4] → COc1ccc(CC(Cl)O[SiH3])cc1: 1.69 ± 0.04
O=C(Cl)CBr.[SiH4] → [SiH3]OC(Cl)CBr: 1.70 ± 0.02
NCCC(=O)Cl.[SiH4] → NCCC(Cl)O[SiH3]: 1.71 ± 0.02
CS(=O)(=O)CC(=O)Cl.[SiH4] → CS(=O)(=O)CC(Cl)O[SiH3]: 1.72 ± 0.03
O=C(Cl)CCF.[SiH4] → FCCC(Cl)O[SiH3]: 1.72 ± 0.02
O=C(Cl)CC1CCC1.[SiH4] → [SiH3]OC(Cl)CC1CCC1: 1.72 ± 0.03
C=CCCC(=O)Cl.[SiH4] → C=CCCC(Cl)O[SiH3]: 1.73 ± 0.02
CC(=O)Cl.[SiH4] → CC(Cl)O[SiH3]: 1.73 ± 0.02
O=C(Cl)C[SiH3].[SiH4] → [SiH3]CC(Cl)O[SiH3]: 1.74 ± 0.02
O=C(O)CCC(=O)Cl.[SiH4] → O=C(O)CCC(Cl)O[SiH3]: 1.75 ± 0.03
CP(C)CC(=O)Cl.[SiH4] → CP(C)CC(Cl)O[SiH3]: 1.78 ± 0.02
O=C(O)CC(=O)Cl.[SiH4] → O=C(O)CC(Cl)O[SiH3]: 1.79 ± 0.03
O=C(Cl)CC1CO1.[SiH4] → [SiH3]O[C@@H](Cl)C[C@@H]1CO1: 1.83 ± 0.02
O=C(Cl)CC(F)F.[SiH4] → FC(F)CC(Cl)O[SiH3]: 1.91 ± 0.02